Lowest calculated barriers found (gas phase, electronic energies; reactants and products apart; from a machine-learned potential)

product, barrier, reaction energy (kcal/mol)

NS[BH2-]C=[NH2+]
N=C[BH2-][SH+]N	17.4 ± 0.4	12.2 ± 0.3  ([1,4] hydrogen shift)
N=[S+][BH2-]CN	53.6 ± 0.4	36.8 ± 0.3  ([1,4] hydrogen shift)
CC1=CC(C)=C2CC1CO2
CC1=C[C@]2(C)C[C@@H]2CC1=O	26.5 ± 2.0	-47.5 ± 0.4  ([1,5] shift of a group)
CC1=CCC2(CO2)C(C)=C1	29.1 ± 0.5	-28.9 ± 0.4  ([1,5] shift of a group)
CC1=C[C@H](C)[C@]23CO[C@]12C3	72.9 ± 0.4	1.6 ± 0.4
CC1=C[C@H](C)[C@H]2C=[O+][C-]1C2	75.2 ± 2.1	25.9 ± 2.0  (hydrogen shift)
CC1=C2OC[C@H]3[C@@H]2[C@@]3(C)C1	76.5 ± 2.0	3.1 ± 0.4
C=CC1=C(C)N1.C=COC(N)=S
C=C[C@]1([C@@H](C)OC(N)=S)N=C1C	17.3 ± 0.8	-59.8 ± 0.8  (addition)
C=CC1=N[C@]1(C)[C@@H](C)OC(N)=S	19.8 ± 0.8	-59.2 ± 0.8  (addition)
C[C@]12NC1=CCC[C@@H]2OC(N)=S	22.5 ± 0.9	-54.1 ± 0.8  ([4+2] cycloaddition)
C=CO[C@H](N)S[C@]1(C=C)N=C1C	22.8 ± 0.8	-26.4 ± 0.8  (addition)
CCC(N)(O)C(C)(Br)Br
CCC(=O)C(C)(Br)Br.N	38.2 ± 0.6	8.0 ± 0.6  (loss of ammonia)
Br.C=C(Br)C(N)(O)CC	42.5 ± 0.6	20.2 ± 0.7  (loss of hydrogen bromide)
CCC(=N)C(C)(Br)Br.O	57.8 ± 0.6	12.3 ± 0.6  (loss of water)
C/C=C(\N)C(C)(Br)Br.O	58.4 ± 0.6	14.4 ± 0.7  (loss of water)
CC(Br)Br.CCC(N)=O	59.1 ± 0.8	-1.4 ± 0.7
CC.CC(Br)(Br)C(N)=O	79.5 ± 0.6	0.1 ± 0.6  (loss of ethane)
C/C=C(/O)C(C)(Br)Br.N	87.4 ± 0.6	24.0 ± 0.6  (loss of ammonia)